Calculated reactions, lowest barriers found (gas phase, no zero-point energy; reactants and products apart; machine-learned potential)

CC(=O)CSN.CC1[SiH2]C1=N
* C[C@@H]1[SiH2]O[C@](C)(CSN)C1=N, barrier 15 ± 1 kcal/mol, ΔE = -80 ± 1 kcal/mol


C=CC(=S)OCC(C)O
* C=C[C@@]1(S)OC[C@@H](C)O1, barrier 39 ± 1 kcal/mol, ΔE = 3 ± 1 kcal/mol
* C=C(C)O.C=CC(=O)S, barrier 49 ± 1 kcal/mol, ΔE = 9 ± 1 kcal/mol
* CC1COC(=S)CCO1, barrier 60 ± 1 kcal/mol, ΔE = -4 ± 1 kcal/mol
* CC(O)C=O.CC=C=S, barrier 64 ± 1 kcal/mol, ΔE = 22 ± 1 kcal/mol
* C=C[C@@]1(S)C[C@H](O)CO1, barrier 76 ± 2 kcal/mol, ΔE = 0 ± 1 kcal/mol
* C=CCOC(=S)C=C.O, barrier 80 ± 1 kcal/mol, ΔE = 16 ± 1 kcal/mol  (loss of water)
* C=CC(=S)O/C=C/C.O, barrier 82 ± 1 kcal/mol, ΔE = 14 ± 1 kcal/mol  (loss of water)
* C=CC(=S)OC.CC=O, barrier 95 ± 1 kcal/mol, ΔE = 15 ± 1 kcal/mol  (loss of acetaldehyde)
* C.C=CC(=S)OCC=O, barrier 104 ± 2 kcal/mol, ΔE = 15 ± 1 kcal/mol  (loss of methane)


CC(=N)CCl.CC(F)C=C=N
* C/C(CCl)=[NH+]/C([NH-])=C/C(C)F, barrier 19 ± 1 kcal/mol, ΔE = 11 ± 1 kcal/mol  (addition)
* C=C(CCl)N/C(N)=C/C(C)F, barrier 38 ± 1 kcal/mol, ΔE = -25 ± 1 kcal/mol  (addition)
* CC(F)C[C]NCC(=N)CCl, barrier 53 ± 2 kcal/mol, ΔE = 11 ± 1 kcal/mol  (addition)


C/C(N)=C1\COC1=S
* CC(=N)C1=C(S)OC1, barrier 24 ± 1 kcal/mol, ΔE = 21 ± 1 kcal/mol  ([1,5] hydrogen shift)
* C=C(C(C)=N)C(=O)S, barrier 31 ± 1 kcal/mol, ΔE = -6 ± 1 kcal/mol
* C=O.CC(N)=C=C=S, barrier 63 ± 1 kcal/mol, ΔE = 36 ± 1 kcal/mol  (retro-[2+2] cycloaddition)